Computed reactions and their energies (gas phase, electronic energies; products apart; ±2 kJ/mol)

CC#C[CH:1]([OH:2])[SiH2:3]CC → CC#C[CH2:1][SiH:3](CC)[OH:2] (rearrangement): broken C1–O2, Si3–H4; formed C1–H4, O2–Si3; ΔE = -210 kJ/mol

CC#C[CH:1]([OH:2])[SiH2:3]CC → CC#C/[CH:1]=[SiH:3]\CC.[OH2:2] (loss of water): broken C1–O2, Si3–H4; formed O2–H4; ΔE = +89 kJ/mol

CC[SiH2][CH:2](C#[C:1]C)[OH:3] → CC[SiH2][CH:2]=C=[C:1](C)[OH:3] ([1,3] shift of a group): broken C2–O3; formed C1–O3; ΔE = -32 kJ/mol

CC[SiH2][CH:2](C#C[CH3:1])[OH:3] → CC[SiH2][CH:2]=C=C=[CH2:1].[OH2:3] (loss of water): broken C1–H4, C2–O3; formed O3–H4; ΔE = +65 kJ/mol

CC[SiH2]C([C:2]#[C:1]C)[OH:3] → CC[SiH2]C1/[C:2](=[CH:1]\C)[O:3]1 (rearrangement): broken O3–H4; formed C1–H4, C2–O3; ΔE = +21 kJ/mol

CC#[C:1][CH:2]([SiH2]CC)[OH:3] → CC#[CH:1].CC[SiH2][CH:2]=[O:3] (fragmentation): broken C1–C2, O3–H4; formed C1–H4; ΔE = +87 kJ/mol